Loss of hydrogen bromide, calculated reaction energy (gas phase, electronic energies; products apart; closed-shell steps only; ±3 kJ/mol)

(reaction energy; kJ/mol)
CC1=COC(O)(Br)C1>>Br.CC1=COC(=O)C1  -8
N[C@H](Br)[C@H](N)C(=O)CO>>Br.N/C=C(\N)C(=O)CO  +63
NN(S)CC(=O)Br>>Br.O=C1CN(S)N1  +76
C/C(=C\O)C(S)(ON)C(=N)Br>>Br.C/C(=C\O)C(S)(C#N)ON  +25
NC/C=C/C(Br)=C\CBr>>Br.C=CC(Br)=C=CCN  +134
C=C(Br)C1=C[SiH](O)CN1CC>>Br.C#CC1=C[SiH](O)CN1CC  +130